Partners for CCOO: lowest calculated barriers found (gas phase, no zero-point energy; reactants and products apart; closed-shell steps only; ±1.5 kJ/mol)

barrier and reaction energy in kJ/mol
ozone → CC(OO)OOO   59   -221
formic acid → CCOOC(O)O   145   -16
silane → CCOO[SiH3].[H][H]   160   -66
hydroxylamine → CCO.[O-][NH2+]O   169   -67
1,3-butadiene → C=CC(C)OOCC   187   -76
hydrogen cyanide → CCOOC=N   212   -54